Isomers, calculated energies in kcal/mol (gas phase, electronic energies; best shapes found; ±0.6 kcal/mol)

Cc1c[nH]c(S)c1NN < CC1=C(NN)C(S)N=C1 < CC1=C(NN)C([S-])[NH+]=C1
0.0, 11.4, 14.3

CC1=C(N)C/C(=C/O)C1 < C=C1CC(CO)CC1=N < C=C1CC(C)(CO)C1=N < C=C1C[C@]2(CO)C[C@]12N < C=CCC1(CO)CC1=N
0.0, 3.0, 19.9, 35.0, 42.5

O=C1OC(Cl)C1=O < O=C=C(O)C(=O)Cl < O=C1OC(Cl)=C1O
0.0, 1.0, 22.2

CCC1=NC(=O)CO1 < C/C=C1/NC(=O)CO1 < CCc1nc(O)co1 < CCc1[nH+]c([O-])co1 < O=C1COC2(CC2)N1 < OC1=NC2(CC2)OC1 < CCC(=O)/N=C1\CO1
0.0, 6.5, 7.0, 24.1, 24.2, 31.0, 40.1